Calculated reaction energies (electronic energies, gas phase; products apart; machine-learned potential, ±0.7 kcal/mol)

Reactant: C#CC[C@@H](C)[C@](F)(Cl)SC
Product: C#CC/C(C)=C(/F)SC.Cl
Reaction energy: 17 kcal/mol

Reactant: C#CC[C@@H](C)[C@](F)(Cl)SC
Product: C=C=C.C=CC(F)(Cl)SC
Reaction energy: 27 kcal/mol

Reactant: C#CC[C@@H](C)[C@](F)(Cl)SC
Product: C#CC/C(C)=C(\Cl)SC.F
Reaction energy: 13 kcal/mol

Reactant: C#CC[C@@H](C)[C@](F)(Cl)SC
Product: C#CC[C@H](Cl)[C@](C)(F)SC
Reaction energy: 0 kcal/mol

Reactant: C#CC[C@@H](C)[C@](F)(Cl)SC
Product: C#CCC(C)C(=S)Cl.CF
Reaction energy: 21 kcal/mol

Reactant: C[C@@H]1SCC2=C1[C@@H](N)[C@@H](Cl)N2
Product: C[C@@H]1SCC2=C1[C@@H](N)C=N2.Cl
Reaction energy: 18 kcal/mol

Reactant: C[C@@H]1SCC2=C1[C@@H](N)[C@@H](Cl)N2
Product: CC1SCC(NCCl)=C1C=N
Reaction energy: 7 kcal/mol

Reactant: C=C1NP(C)CC1N
Product: C=PCC(N)C(C)=N
Reaction energy: 26 kcal/mol

Reactant: C=C1NP(C)CC1N
Product: CP1C[C@@H]2N[C@]2(C)N1
Reaction energy: 11 kcal/mol

Reactant: C=C1NP(C)CC1N
Product: C=C1C=CP(C)N1.N
Reaction energy: 11 kcal/mol

Reactant: C=C1NP(C)CC1N
Product: CC1=NP(C)CC1N
Reaction energy: -4 kcal/mol

Reactant: C=C1NP(C)CC1N
Product: C=C(C=N)NP(C)C
Reaction energy: 8 kcal/mol